Easiest reactions found, calculated (gas phase, no zero-point energy; relative to separate molecules; products apart, ions in contact; closed-shell steps only)

Start: C/C=C/C(N)N.FC1C=NC1
  CC[C@@H](C(N)N)[C@@H]1N=C[C@H]1F   activation energy 149 ± 3 kJ/mol, energy change -108 ± 3 kJ/mol


Start: O=C=C(C=S)/N=C(/S)OO
  O=C(S)/N=C1/C(=O)SC1O   activation energy 47 ± 9 kJ/mol, energy change -363 ± 3 kJ/mol
  O=C(S)/N=C(\C=S)C(=O)O   activation energy 87 ± 9 kJ/mol, energy change -381 ± 3 kJ/mol
  O=C=C(C=S)NC(=S)OO   activation energy 129 ± 3 kJ/mol, energy change -59 ± 3 kJ/mol
  O=C=NC(=C=O)/C=[S+]\O.[SH-]   activation energy 166 ± 9 kJ/mol, energy change -23 ± 9 kJ/mol
  O=C1OOC(S)=NC1C=S   activation energy 195 ± 3 kJ/mol, energy change -94 ± 3 kJ/mol


Start: CC(=O)OCOC(C)=O.[CH2-][S+](C)C
  CC(=O)C[S+](C)C.CC(=O)OC[O-]   activation energy 46 ± 4 kJ/mol, energy change -17 ± 4 kJ/mol


Start: CC(=C=S)N1CC1
  C=C/N=C(/C)C=S   activation energy 149 ± 9 kJ/mol, energy change -95 ± 2 kJ/mol
  C/C(=C\[S-])[N+]1=CC1   activation energy 209 ± 9 kJ/mol, energy change +98 ± 2 kJ/mol
  C/C=N\C(C)=C=S   activation energy 230 ± 9 kJ/mol, energy change -82 ± 2 kJ/mol
  C1=NC1.CC#CS   activation energy 235 ± 2 kJ/mol, energy change +159 ± 2 kJ/mol
  SC1=C(N2CC2)C1   activation energy 338 ± 2 kJ/mol, energy change +122 ± 2 kJ/mol


Start: C=CCN(C)NC
  C/N=N\C.C=CC   activation energy 208 ± 2 kJ/mol, energy change +59 ± 2 kJ/mol
  C=C/C=N\C.CN   activation energy 276 ± 2 kJ/mol, energy change -33 ± 2 kJ/mol
  C=CCNC.C=N   activation energy 279 ± 2 kJ/mol, energy change -9 ± 2 kJ/mol


Start: NN1CC=C=CC1
  C=C/C=C/CN=N   activation energy 119 ± 9 kJ/mol, energy change -138 ± 2 kJ/mol
  C#CC(N)CN=C   activation energy 247 ± 9 kJ/mol, energy change -127 ± 2 kJ/mol
  C1=CC=NCC=1.N   activation energy 281 ± 2 kJ/mol, energy change +15 ± 2 kJ/mol


Start: CN[C@@H](C)[Si@H](O)OC
  C[NH2+]C(C)[Si-](O)OC   activation energy 249 ± 2 kJ/mol, energy change +170 ± 2 kJ/mol
  CCNC.CO[SiH]=O   activation energy 302 ± 2 kJ/mol, energy change +158 ± 2 kJ/mol
  C.CNC(C)[Si](=O)O   activation energy 358 ± 2 kJ/mol, energy change +59 ± 2 kJ/mol
  C.CN/C=[Si](/O)OC   activation energy 402 ± 2 kJ/mol, energy change +202 ± 2 kJ/mol


Start: C=CN[C@@](C)(F)[C@H](C)C(=C)N
  C=CN1[C@@](C)(F)[C@H](C)[C@@]1(C)N   activation energy 215 ± 3 kJ/mol, energy change +2 ± 3 kJ/mol